Addition, calculated barrier and reaction energy (gas phase, no zero-point energy; relative to separate molecules; closed-shell steps only; from a machine-learned potential, ±0.8 kcal/mol)

(barrier, reaction energy; kcal/mol)
- FC1=CON1.NC#CO → NC(=C=O)[C@H]1ON[C@@H]1F: 13, -67
- CSC1(S)NS1.N#CCC=N → CS[C@]1(S[C@H](N)CC#N)NS1: 20, -23
- N#CC1CN=N1.N=NC1=CCO1 → N#CC1=NN(C2(N=N)CCO2)C1: 27, -39
- C#CC(C)(F)Br.C=CNNC → CN/N=C\C/C=C/C(C)(F)Br: 31, -52
- C1=NN=CNC1.CS/C=C/CO → CSC(CCO)N1C=NCC=N1: 36, -27
- C/C(S)=C/O.CSC(=N)Br → CS[C@H](Br)N[C@H](O)C(C)=S: 36, -11
- CNC1CN=N1.FC1=COC1 → CN[C@H]1C=NN1[C@@H]1OC[C@H]1F: 38, -37
- C=CC(Br)OC.O=CSC1CC1 → CO[C@H](Br)[C@@H](C)C(=O)SC1CC1: 63, -33
- C=C(C)C1=NC1.FCOC[SiH3] → C[C@H](C[C@H](F)OC[SiH3])C1=NC1: 87, -24